Calculated reaction energies (gas phase, electronic energies; reactants and products apart; closed-shell steps only; machine-learned potential)

# C/N=C(/C)C(F)S
→ C/N=C(/C)C=S.F: energy change 10.4 ± 0.5 kcal/mol
→ CN[C@]1(C)S[C@H]1F: energy change -0.5 ± 0.5 kcal/mol
→ C=N/C(C)=C/F.S: energy change 21.4 ± 0.5 kcal/mol
→ C=N[C@H](C)[C@@H](F)S: energy change -0.4 ± 0.5 kcal/mol
→ C=N/C(C)=C\F.S: energy change 21.8 ± 0.5 kcal/mol
→ C=C(NC)C(F)S: energy change 0.7 ± 0.5 kcal/mol
→ C=N/C(C)=C(/F)S.[H][H]: energy change 32.7 ± 0.5 kcal/mol
→ C=N/C(C)=C\S.F: energy change 10.6 ± 0.5 kcal/mol

# C#COC(C)(C)CN
→ C=C(C)CN.C=C=O: energy change -12.1 ± 0.6 kcal/mol
→ C=C=O.CC(C)=CN: energy change -16.9 ± 0.6 kcal/mol
→ C=C1NCC(C)(C)O1: energy change -42.8 ± 0.6 kcal/mol

# CC[C@]1(N)C[C@H]1[C@@H](C)NC
→ C/C=C(/N)[C@@H](C)[C@@H](C)NC: energy change -8.5 ± 0.7 kcal/mol
→ C/C=C(\N)CCC(C)NC: energy change -10.7 ± 0.7 kcal/mol

# O=NN1[C]C2=C(OCl)C2N1
→ N=CC(=C=C=NN=O)OCl: energy change -71.5 ± 0.8 kcal/mol

# C/C=C/C(=N)S.CC(=C=N)CO
→ CC[C@H](C(=N)S)[C@](C)(C#N)CO: energy change -45.6 ± 0.8 kcal/mol
→ C=C(CO)C(=N)C(N)(S)/C=C/C: energy change -21.2 ± 0.8 kcal/mol

# O=C1C=C(O)ONC1
→ C=N.O=C=CC(=O)O: energy change -18.2 ± 0.6 kcal/mol
→ O=C=CC(=O)CNO: energy change 10.5 ± 0.6 kcal/mol
→ O=C1CNOC(=O)C1: energy change -9.0 ± 0.6 kcal/mol
→ NC1OC(O)=CC1=O: energy change -40.0 ± 0.6 kcal/mol

# C/C(CCO)=C1/CO1
→ CC1(CCO)CC1=O: energy change -12.7 ± 0.3 kcal/mol

# CC(O)(C(=O)C#C[SiH3])N(N)S
→ CC(O)(C(=O)C#C[SiH3])N([NH3+])[S-]: energy change 18.4 ± 0.8 kcal/mol
→ C/C(O)=C(\O)C#C[SiH3].N=NS: energy change 20.9 ± 0.8 kcal/mol
→ CC(=O)C(=O)C#C[SiH3].NNS: energy change 17.8 ± 0.8 kcal/mol
→ CC1(O)C(=O)/C(=C\[SiH3])NN1S: energy change -20.7 ± 0.8 kcal/mol